Calculated reactions (electronic energies, gas phase; reactants and products apart; from a machine-learned potential)

C[C:1]12CCC(=C1Br)[NH:2][O:3][CH2:4]2 → C[C:1]1=C(Br)C(=[NH:2])CC1.[O:3]=[CH2:4] (retro-[4+2] cycloaddition): broken C1-C4, N2-O3; ΔE = -3.84 ± 0.09 eV; Ea = 0.24 ± 0.09 eV

CC12CO[NH:3][C:2](=C1Br)[CH2:1]C2 → CC12CO[NH+:3]([CH2:1]C1)[C-:2]=C2Br ([1,2] shift of a group): broken C1-C2; formed C1-N3; ΔE = -0.69 ± 0.10 eV; Ea = 1.53 ± 0.10 eV

C[C@@H](N)[C@@H]1CO1.O[C:1]#C[SH:2] → C[C@@H](N)[C@@H]1CO1.O[CH:1]=C=[S:2] (hydrogen shift, carried by another molecule): broken S2-H3; formed C1-H3; ΔE = -0.60 ± 0.03 eV; Ea = 1.38 ± 0.03 eV

Cl[CH:2]([NH2:1])[Br:3] → Cl[CH:2]=[NH:1].[BrH:3] (loss of hydrogen bromide): broken N1-H4, C2-Br3; formed Br3-H4; ΔE = 0.54 ± 0.01 eV; Ea = 1.02 ± 0.01 eV

Br[CH:2]([NH2:1])[Cl:3] → Br[CH:2]=[NH:1].[ClH:3] (loss of hydrogen chloride): broken N1-H4, C2-Cl3; formed Cl3-H4; ΔE = 0.50 ± 0.01 eV; Ea = 1.27 ± 0.01 eV